Calculated reaction path (electronic energies, gas phase; ±4 kJ/mol)

O=C1[C@H](C(F)F)CC[C@H]1[N+](=O)[O-] → O=C1C=CCC1C(F)F.O=NO

19
reactant, positions in Å
O 1.654 -1.082 -1.080
C 0.705 -0.533 -0.595
C 0.698 0.668 0.335
C -0.567 0.442 1.161
C -1.575 -0.082 0.127
C -0.751 -1.029 -0.740
C 1.974 0.808 1.123
F 1.789 1.715 2.121
F 2.962 1.279 0.332
N -1.136 -0.972 -2.179
O -1.554 -1.989 -2.702
O -1.000 0.112 -2.730
H 0.580 1.560 -0.288
H -0.911 1.345 1.656
H -0.380 -0.311 1.929
H -1.923 0.745 -0.491
H -2.434 -0.571 0.576
H -0.818 -2.073 -0.447
H 2.312 -0.125 1.575

19
transition state, 196 kJ/mol above the reactant
O 1.537 -1.717 -0.655
C 0.647 -0.960 -0.360
C 0.779 0.411 0.300
C -0.518 0.551 1.107
C -1.509 -0.338 0.352
C -0.816 -1.246 -0.452
C 2.044 0.545 1.109
F 1.966 1.661 1.887
F 3.106 0.703 0.289
N -1.168 -0.243 -2.308
O -0.867 -0.414 -3.454
O -1.899 0.730 -1.947
H 0.814 1.162 -0.494
H -0.844 1.586 1.180
H -0.372 0.181 2.123
H -1.881 0.389 -0.708
H -2.464 -0.598 0.790
H -1.169 -2.191 -0.834
H 2.237 -0.306 1.760

19
product, 28 kJ/mol relative to the reactant
O 1.301 -1.787 -0.809
C 0.534 -1.159 -0.117
C 0.734 0.288 0.364
C -0.611 0.674 0.993
C -1.415 -0.595 0.979
C -0.781 -1.611 0.380
C 1.854 0.356 1.373
F 1.975 1.636 1.827
F 3.034 0.027 0.805
N -1.024 0.662 -3.631
O -0.864 1.807 -3.783
O -1.282 0.359 -2.250
H 1.007 0.913 -0.483
H -1.111 1.450 0.413
H -0.501 1.062 2.007
H -1.380 -0.605 -2.276
H -2.404 -0.647 1.412
H -1.145 -2.616 0.233
H 1.699 -0.286 2.243

Changing bonds at start, saddle and product (Å; atoms numbered as listed): C5–H16 1.09, 1.34, 3.26; C6–N10 1.49, 2.14, 4.62; O12–H16 2.50, 1.29, 0.97


O=C1[C@@H](CO)CC[C@@H]1C(F)(F)F → C=O.OC1=CCCC1C(F)(F)F (loss of formaldehyde)

21
reactant, positions in Å
O 0.044 0.864 2.079
C 0.100 0.364 0.981
C -0.914 -0.609 0.405
C -0.423 -0.905 -1.014
C 0.495 0.273 -1.392
C 1.148 0.717 -0.082
C -2.291 0.064 0.434
O -2.755 0.291 1.740
C 2.444 -0.007 0.200
F 3.340 0.209 -0.769
F 2.266 -1.336 0.281
F 2.992 0.390 1.346
H -0.962 -1.494 1.040
H -1.250 -1.006 -1.716
H 0.139 -1.836 -1.033
H 1.224 0.010 -2.153
H -0.099 1.101 -1.778
H 1.375 1.779 -0.032
H -2.255 0.997 -0.145
H -3.012 -0.594 -0.050
H -2.034 0.686 2.244

21
transition state, 162 kJ/mol above the reactant
O -0.126 0.640 2.108
C 0.017 0.109 0.944
C -0.821 -0.845 0.390
C -0.425 -1.117 -1.036
C 0.459 0.093 -1.406
C 1.000 0.643 -0.073
C -2.373 0.433 0.516
O -2.478 0.778 1.736
C 2.397 0.136 0.215
F 3.267 0.601 -0.689
F 2.457 -1.203 0.168
F 2.827 0.514 1.417
H -1.322 -1.573 1.011
H -1.285 -1.197 -1.701
H 0.131 -2.053 -1.109
H 1.256 -0.164 -2.099
H -0.147 0.865 -1.875
H 1.055 1.730 -0.033
H -2.080 1.177 -0.237
H -3.028 -0.352 0.129
H -1.208 0.741 2.208

21
product, 94 kJ/mol relative to the reactant
O -0.254 0.816 1.562
C -0.015 0.108 0.437
C -0.641 -0.968 -0.052
C -0.001 -1.434 -1.330
C 0.904 -0.249 -1.723
C 1.137 0.547 -0.425
C -3.388 1.053 1.683
O -2.862 0.209 2.370
C 2.476 0.219 0.198
F 3.481 0.601 -0.607
F 2.626 -1.097 0.406
F 2.660 0.831 1.368
H -1.464 -1.471 0.433
H -0.729 -1.653 -2.111
H 0.582 -2.343 -1.168
H 1.837 -0.558 -2.188
H 0.379 0.392 -2.427
H 1.139 1.626 -0.579
H -2.791 1.724 1.050
H -4.479 1.174 1.669
H -1.021 0.433 2.016

Changing bonds at start, saddle and product (Å; atoms numbered as listed): C3–C7 1.53, 2.01, 3.83; O8–H21 0.96, 1.35, 1.89; O1–H21 2.09, 1.09, 0.97


C=CNC1CN=C1C → C=CN/C=C(\C)N=C (ring opening)

18
reactant, positions in Å
C -0.584 1.051 2.989
C -0.742 1.088 1.662
N -0.442 0.057 0.776
C 0.037 0.417 -0.531
C 1.552 0.663 -0.800
N 1.521 -0.478 -1.769
C 0.280 -0.711 -1.505
C -0.594 -1.779 -2.044
H -0.923 1.876 3.594
H -0.143 0.200 3.486
H -1.182 1.954 1.184
H 0.092 -0.688 1.201
H -0.604 1.206 -0.929
H 1.833 1.609 -1.261
H 2.195 0.457 0.054
H -1.438 -1.346 -2.581
H -1.002 -2.379 -1.230
H -0.026 -2.417 -2.716

18
transition state, 111 kJ/mol above the reactant
C -1.593 1.057 2.723
C -1.157 1.171 1.465
N -0.483 0.186 0.760
C 0.197 0.431 -0.418
C 2.162 0.642 -1.128
N 1.586 -0.235 -2.025
C 0.506 -0.601 -1.367
C -0.240 -1.871 -1.590
H -2.133 1.869 3.179
H -1.428 0.161 3.305
H -1.327 2.073 0.894
H -0.251 -0.651 1.266
H 0.018 1.411 -0.836
H 2.710 1.499 -1.510
H 2.521 0.241 -0.191
H -1.314 -1.734 -1.463
H 0.085 -2.646 -0.892
H -0.028 -2.228 -2.595

18
product, -15 kJ/mol relative to the reactant
C -2.341 0.827 2.487
C -1.486 1.083 1.489
N -0.803 0.135 0.756
C 0.130 0.451 -0.214
C 2.535 0.795 -1.692
N 1.607 -0.004 -2.044
C 0.677 -0.427 -1.076
C 0.284 -1.869 -1.157
H -2.822 1.642 3.001
H -2.569 -0.183 2.798
H -1.273 2.101 1.189
H -0.935 -0.830 0.999
H 0.376 1.503 -0.281
H 3.209 1.179 -2.450
H 2.685 1.108 -0.657
H -0.741 -2.028 -0.819
H 0.943 -2.504 -0.561
H 0.357 -2.198 -2.191

Bond lengths, start to saddle to product (Å; atoms in order): C4–C5 1.56, 2.10, 2.84